[R]C=C=C with hydrazoic acid ([3+2] cycloaddition): calculated barriers for 5 substituents R (gas phase, electronic energies; relative to separate molecules; lowest routes found; from a machine-learned potential)

R = acetoxy: C=C=COC(C)=O.[N-]=[N+]=N → C=C1NN=NC1OC(C)=O

barrier, reaction energy (kcal/mol)
R = acetoxy, 21.9 ± 0.7, -41.9 ± 0.7
R = H, 22.1 ± 0.4, -38.8 ± 0.5
R = isopropyl, 22.7 ± 0.6, -40.9 ± 0.7
R = acetamido, 23.3 ± 0.7, -39.4 ± 0.7
R = phenoxy, 24.0 ± 0.9, -42.4 ± 0.9